Easiest reactions found, calculated (gas phase, electronic energies; reactants and products apart; ±0.8 kcal/mol)

Reactions of CC(C)(S)OS.CNNC1=CS1

| product | reaction energy (kcal/mol) | barrier (kcal/mol) | kind |
|---|---|---|---|
| CNNC(=S)CSOC(C)(C)S | -75.6 | 4.2 |  |
| CC(C)(S)OS.CN/N=C1/CS1 | -33.5 | 8.5 |  |